Lowest calculated barriers found (electronic energies, gas phase; products apart; closed-shell steps only; ±2 kJ/mol)

Reactions of CO[C@@H]1C(=S)C[C@@H]1F
1. COC1=C(S)CC1F; reaction energy -16 kJ/mol   activation energy 186 kJ/mol
2. C=CF.COC=C=S; reaction energy 122 kJ/mol   activation energy 198 kJ/mol  (retro-[2+2] cycloaddition)
3. C=O.FC1C=C(S)C1; reaction energy 47 kJ/mol   activation energy 204 kJ/mol  (loss of formaldehyde)
4. C=C=S.CO/C=C\F; reaction energy 103 kJ/mol   activation energy 211 kJ/mol  (retro-[2+2] cycloaddition)
5. CO[C@@H]1C(S)=C[C@@H]1F; reaction energy 5 kJ/mol   activation energy 246 kJ/mol
6. COC1C=CC1=S.F; reaction energy 42 kJ/mol   activation energy 250 kJ/mol  (loss of hydrogen fluoride)
7. CO/C=C/CC(F)=S; reaction energy -57 kJ/mol   activation energy 292 kJ/mol


Reactions of C=CC([SiH3])OCNO
1. C/C=C/[SiH3].O=CNO; reaction energy -53 kJ/mol   activation energy 176 kJ/mol
2. C=CC([SiH2-])[OH+]CNO; reaction energy 271 kJ/mol   activation energy 273 kJ/mol  ([1,3] hydrogen shift)